Hydrogen transfer between molecules, calculated (gas phase, electronic energies; relative to separate molecules; products in contact)

reaction energy, barrier in kJ/mol
N=C/C=N/CS.OC1CNP1>>N/C=C\[N-]CS.OC1C[N+]#[PH]1  168 ± 9  185 ± 9
CS(=O)(=O)CS(=O)(=O)Cl.c1ccncc1>>CS(=O)([O-])=CS(=O)(=O)Cl.c1cc[nH+]cc1  17 ± 4  21 ± 4
C=CN(C)C.CS(=O)(=O)Cl>>C=S(=O)([O-])Cl.CC=[N+](C)C  82 ± 3  101 ± 3
CS(=O)(=O)CS(=O)(=O)Cl.c1cc[nH]c1>>C1=CC[NH+]=C1.CS(=O)([O-])=CS(=O)(=O)Cl  84 ± 4  108 ± 4
C=CN(C)C.O=S(=O)(Cl)CO>>CC=[N+](C)C.O=S([O-])(Cl)=CO  67 ± 3  144 ± 3
CN(C)C.CS(=O)CS(=O)(=O)Cl>>CS(=O)C=S(=O)([O-])Cl.C[NH+](C)C  -30 ± 4  1 ± 4